Calculated start, saddle point and product (electronic energies, gas phase; from a machine-learned potential, ±6 kJ/mol)

C=C1N/C1=C(/N)CC → C=C=C([NH-])C(=[NH2+])CC (ring opening)

Reactant (Å):
C 2.69 0.57 1.80
C 1.69 0.06 1.10
N 1.28 -1.16 0.44
C 0.47 0.05 0.41
C -0.64 0.59 -0.07
N -0.96 1.94 0.21
C -1.62 -0.10 -0.97
C -1.23 -1.52 -1.36
H 3.57 -0.02 2.01
H 2.63 1.58 2.17
H 1.80 -1.31 -0.43
H -1.95 2.08 0.36
H -0.44 2.32 0.99
H -1.74 0.52 -1.86
H -2.59 -0.11 -0.47
H -0.32 -1.53 -1.95
H -2.03 -1.97 -1.96
H -1.07 -2.14 -0.48

Transition state (Å), 143 kJ/mol above it:
C 2.74 0.86 1.63
C 1.53 0.71 1.14
N 1.09 -1.27 0.35
C 0.58 -0.00 0.36
C -0.63 0.50 -0.04
N -0.95 1.79 0.27
C -1.64 -0.22 -0.89
C -1.30 -1.64 -1.31
H 3.56 0.17 1.44
H 2.96 1.71 2.27
H 2.03 -1.22 -0.06
H -1.88 2.11 0.05
H -0.54 2.20 1.09
H -1.81 0.40 -1.78
H -2.58 -0.22 -0.34
H -0.39 -1.68 -1.91
H -2.12 -2.05 -1.89
H -1.14 -2.28 -0.44

Product (Å), at 55 kJ/mol:
C 2.57 0.62 1.38
C 1.25 0.57 1.54
N -0.13 -1.50 1.33
C 0.21 -0.25 1.05
C -0.69 0.44 0.15
N -0.66 1.75 0.10
C -1.60 -0.32 -0.74
C -0.82 -1.01 -1.86
H 3.09 -0.03 0.68
H 3.18 1.31 1.94
H 0.60 -1.92 1.90
H -1.16 2.26 -0.60
H -0.01 2.21 0.73
H -2.36 0.35 -1.15
H -2.06 -1.08 -0.11
H -0.28 -0.29 -2.48
H -1.50 -1.56 -2.50
H -0.10 -1.70 -1.43

Changing bonds at start, saddle and product (Å; atoms numbered as listed): C2–N3 1.44, 2.17, 2.50